Computed reactions and their energies (electronic energies, gas phase; products apart; closed-shell steps only; ±0.03 eV)

reaction, reaction energy (eV)
NCOC[C@]1([C@@H](F)Br)NO1 -> NCOCNC(=O)C(F)Br | -2.60
NCOC[C@]1([C@@H](F)Br)NO1 -> O[C@]1([C@@H](F)Br)COCNN1 | -1.52
NCOC[C@]1([C@@H](F)Br)NO1 -> C=N.OC[C@]1([C@@H](F)Br)NO1 | 0.84
NCOC[C@]1([C@@H](F)Br)NO1 -> NCO[C@@H]1N[C@@]1(O)[C@@H](F)Br | -1.31
NCOC[C@]1([C@@H](F)Br)NO1 -> NCO/C=C(/NO)C(F)Br | -0.16
NCOC[C@]1([C@@H](F)Br)NO1 -> NCOC/C(NO)=C(/F)Br | 0.16